Lowest calculated barriers found (electronic energies, gas phase; ±0.6 kcal/mol)

From N[C@H]1[C@H]2SN[C@]1(Cl)C2=O

| product | barrier (kcal/mol) | reaction energy (kcal/mol) | kind |
|---|---|---|---|
| [NH2+]=CC1(Cl)NSC=C1[O-] | 15.9 | 14.6 | ring opening |
| N=CC1S[NH2+]C(Cl)=C1[O-] | 47.1 | 20.1 |  |
| N/C=C1\SNC(Cl)=C1O | 59.5 | -12.3 |  |
| N[C@H]1[C@H]2SN3[C@]1(Cl)[C@@]23O | 77.3 | 31.6 |  |